Reactions found by calculation (gas phase, electronic energies; relative to separate molecules; products apart, ions in contact; closed-shell steps only)

reactant: C[C:1]1(C)[CH2:2][C:3]1(C)[Cl:4]
product: C[C:1](C)([C:3](C)=[CH2:2])[Cl:4]
bonds: broken C1-C2, C3-Cl4; formed C1-Cl4
barrier: 196 ± 2 kJ/mol
reaction energy: -35 ± 2 kJ/mol

reactant: CC1(C)[CH2:1][C:2]1(Cl)[CH3:3]
product: CC(C)([CH3:1])[C:2](Cl)=[CH2:3]
bonds: broken C1-C2, C3-H4; formed C1-H4
barrier: 311 ± 9 kJ/mol
reaction energy: -29 ± 2 kJ/mol

reactant: CO[C@]1(C)C[S:1][C@@H:2]([CH3:3])C1(C)C
product: COC(C)(C[SH:1])C(C)(C)[CH:2]=[CH2:3]
bonds: broken S1-C2, C3-H4; formed S1-H4
barrier: 317 ± 3 kJ/mol
reaction energy: +107 ± 3 kJ/mol

reactant: CO[C@:1]1([CH3:2])CS[C@@H](C)[C:3]1(C)C
product: CO[C:1](CSC(C)[CH:3](C)C)=[CH2:2]
bonds: broken C1-C3, C2-H4; formed C3-H4
barrier: 465 ± 3 kJ/mol
reaction energy: +76 ± 3 kJ/mol

reactant: CN(P)[C:2](Cl)=[CH2:1].FC1C[CH:4]=C1[NH2:3]
product: CN(P)[C@:2](Cl)([CH3:1])[C@H:4]1C[C@@H](F)C1=[NH:3]
bonds: broken N3-H5; formed C1-H5, C2-C4
barrier: 149 ± 4 kJ/mol
reaction energy: -124 ± 4 kJ/mol

reactant: C=C(Cl)N(C)[PH2:1].N[C:2]1=[CH:3]CC1F
product: C=C(Cl)N(C)[PH:1][C@H:3]1C[C@H](F)[C@@H:2]1N
bonds: broken P1-H4; formed P1-C3, H4-C2
barrier: 302 ± 4 kJ/mol
reaction energy: -112 ± 4 kJ/mol

reactant: CN/[N:4]=C/[CH3:3].C[C:1]1=[C:2](F)NO1
product: CN[N:4](C=[CH2:3])[C@:2]1(F)NO[C@H:1]1C
bonds: broken C3-H5; formed C1-H5, C2-N4
barrier: 149 ± 3 kJ/mol
reaction energy: -111 ± 3 kJ/mol

reactant: CC(C)[C@@H](OCl)[C@H:1]([NH2:2])[Cl:3]
product: CC(C)C(OCl)[CH:1]=[NH:2].[ClH:3]
bonds: broken C1-Cl3, N2-H4; formed Cl3-H4
barrier: 103 ± 3 kJ/mol
reaction energy: +77 ± 3 kJ/mol

reactant: CC(C)[C@H:1]([C@H](N)Cl)[O:2][Cl:3]
product: CC(C)[C:1](C(N)Cl)=[O:2].[ClH:3]
bonds: broken C1-H4, O2-Cl3; formed Cl3-H4
barrier: 133 ± 3 kJ/mol
reaction energy: -159 ± 3 kJ/mol

reactant: CC(C)[C@@H:1]([O:2][Cl:3])[C@@H:4](Cl)[NH2:5]
product: CC(C)[CH:1]=[O:2].Cl[CH:4]=[NH:5].[ClH:3]
bonds: broken C1-C4, O2-Cl3, N5-H6; formed Cl3-H6
barrier: 161 ± 9 kJ/mol
reaction energy: -55 ± 3 kJ/mol

reactant: C[CH:1](C)[C@H:2]([C@H](N)Cl)[O:3][Cl:4]
product: C[CH:1](C)[O:3][C@H:2]([C@H](N)Cl)[Cl:4]
bonds: broken C1-C2, O3-Cl4; formed C1-O3, C2-Cl4
barrier: 244 ± 9 kJ/mol
reaction energy: -152 ± 3 kJ/mol

reactant: C/C(O)=[O+:1]/[CH2:2][CH2:3]C#N
product: CC(O)=[OH+:1].N#C[CH:3]=[CH2:2]
bonds: broken O1-C2, C3-H4; formed O1-H4
barrier: 206 ± 2 kJ/mol
reaction energy: +20 ± 2 kJ/mol

reactant: N#CCC/[O+]=C(/[CH3:1])[OH:2]
product: N#CCCOC(=[CH2:1])[OH2+:2]
bonds: broken C1-H3; formed O2-H3
barrier: 320 ± 2 kJ/mol
reaction energy: +152 ± 2 kJ/mol

reactant: C/[C:1](=[O+]/C[CH2:3]C#[N:4])[OH:2]
product: C[C:1]1=[N+:4]=C=[CH:3]CO1.[OH2:2]
bonds: broken C1-O2, C3-H5; formed C1-N4, O2-H5
barrier: 336 ± 2 kJ/mol
reaction energy: +231 ± 2 kJ/mol